Calculated reactions, lowest barriers found (electronic energies, gas phase; products apart; closed-shell steps only)

product, barrier, reaction energy (kcal/mol)

**COC(=O)[C@@H]1CC[C@@H](CN)CC1**
C=O.NC[C@@H]1CC[C@@H]([C]O)CC1	106.5 ± 0.8	87.6 ± 0.8

* * *

**N#CC[C@@H]1CC[C@H](C2CC2)CC1**
CCC=C1CCC(CC#N)CC1	78.0 ± 2.2	-8.2 ± 0.8

* * *

**OCCC1CCCCC1**
C=CC1CCCCC1.O	71.2 ± 0.4	10.7 ± 0.4
C=O.CC1CCCCC1	91.7 ± 0.4	17.1 ± 0.4
C=CCCCCC.C=O	100.5 ± 0.4	40.1 ± 0.4

* * *

**N#C[C@@H]1CC[C@@H](CF)CC1**
C=C1CCC(C#N)CC1.F	63.8 ± 0.7	11.2 ± 0.7
C=CC(CF)CCC=C=N	86.0 ± 0.7	50.8 ± 0.7
CCC(C#N)CC/C=C\F	132.6 ± 0.7	21.5 ± 0.7

* * *

**c1csc([C@@H]2CC[C@@H]([C@H]3CO3)CC2)c1**
OCC=C1CCC(c2cccs2)CC1	68.3 ± 1.0	-10.3 ± 1.0

* * *

**CC(C)[C@@H]1CC[C@H](CCl)CC1**
C=C1CCC(C(C)C)CC1.Cl	62.0 ± 0.8	16.4 ± 0.8